Calculated barriers (electronic energies, gas phase; relative to separate molecules; closed-shell steps only; from a machine-learned potential)

reaction, barrier (kcal/mol)
CO/C(Br)=C1\OCN(C)S1>>C=NCOC(=S)C(Br)OC,51.8 ± 0.7
CO/C(Br)=C1\OCN(C)S1>>C=NSC(=O)C(C)(Br)OC,81.8 ± 0.7
C=CCOC(C)=O.NN>>C=CCO.CC(=O)NN,34.9 ± 0.6
C=CCOC(C)=O.NN>>C=CCOC(C)(O)NN,40.5 ± 0.6
C=CCOC(C)=O.NN>>CC(=O)OCC(C)NN,44.6 ± 0.6
CC(=O)OC[Si](C)(C)C.N>>CC(N)(O)OC[Si](C)(C)C,43.3 ± 0.7
CC(=O)OC[Si](C)(C)C.N>>C.C[Si](C)(C)COC(N)=O,84.3 ± 0.7
OCCc1ccc(Cl)o1>>C=C1CC=C(Cl)O1.C=O,52.4 ± 0.6
OCCc1ccc(Cl)o1>>C=Cc1ccc(Cl)o1.O,67.2 ± 0.7
OCCc1ccc(Cl)o1>>OCC=C=C/C=C(\O)Cl,74.1 ± 0.7
OCCc1ccc(Cl)o1>>ClC1=C[C@@H]2OCC[C@H]2O1,78.3 ± 2.1
OCCc1ccc(Cl)o1>>ClC12CC=C(CCO1)O2,91.8 ± 0.7
OCCc1ccc(Cl)o1>>C=O.Cc1ccc(Cl)o1,95.1 ± 0.6
C=CO.COC(=O)CCF>>COC(O)(CC=O)CCF,26.9 ± 0.7
C=CO.COC(=O)CCF>>C=COC(O)(CCF)OC,37.3 ± 0.7
C=CO.COC(=O)CCF>>CO.O=CCC(=O)CCF,43.4 ± 0.7
C=CO.COC(=O)CCF>>C=COC(=O)CCF.CO,44.7 ± 0.7
C=CO.COC(=O)CCF>>CO/C(=C\CF)OCCO,57.6 ± 0.7
C=CO.COC(=O)CCF>>COC(CCF)OCC=O,71.0 ± 0.7
C=CO.COC(=O)CCF>>CCC=O.O=C(O)CCF,79.5 ± 0.7
C=Cc1ccc(C(=O)O)o1>>C=Cc1ccco1.O=C=O,66.9 ± 0.4
C=Cc1ccc(C(=O)O)o1>>O=C(O)C12C=CC(=CC1)O2,87.9 ± 0.4
C=Cc1ccc(C(=O)O)o1>>C=C=C/C=C\C(=O)C(=O)O,96.5 ± 0.4
C/C=C(O)\C=N/CCC>>CC/C=N/C=C(/O)CC,36.6 ± 0.6
C/C=C(O)\C=N/CCC>>CC/C=N\C=C(\O)CC,45.6 ± 0.6
C/C=C(O)\C=N/CCC>>C=N/C=C(/O)C(C)CC,74.1 ± 0.6
C/C=C(O)\C=N/CCC>>C=NCCC.CC=C=O,93.4 ± 0.6
CO.COC(=O)CC(F)(F)F>>COC(O)(CC(F)(F)F)OC,38.2 ± 0.8
CO.COC(=O)CC(F)(F)F>>CC(F)(F)F.COC(=O)OC,76.6 ± 0.8